Substituent effects on [R]CC(O)(O)c1ccc(C#N)cc1 (loss of water), computed (gas phase, no zero-point energy; products apart; lowest routes found; machine-learned potential, ±1.1 kcal/mol)

R = propynyl: CC#CCC(O)(O)c1ccc(C#N)cc1 → CC#CCC(=O)c1ccc(C#N)cc1.O

| R | barrier relative to R = H (kcal/mol) | reaction energy (kcal/mol) |
|---|---|---|
| carbamoyl | -2 | 11 |
| ethyl | 0 | 6 |
| H | 0 | 7 |
| propynyl | 3 | 9 |
| acetoxy | 4 | 10 |
(R = H: 45 kcal/mol)